Calculated reaction path (gas phase, no zero-point energy; from a machine-learned potential, ±0.6 kcal/mol)

N#CC(=C=N)/C(O)=C\S → N#C/C(C=N)=C(\O)C=S ([1,5] hydrogen shift)

13
reactant, positions in Å
N 1.3 -3.0 -1.0
C 0.7 -2.0 -0.8
C 0.2 -0.7 -0.6
C -1.0 -0.4 -1.1
N -2.0 -0.1 -1.8
C 0.9 0.3 0.3
O 2.2 0.2 0.2
C 0.3 1.2 1.1
S -1.4 1.5 1.2
H -2.9 -0.2 -1.4
H 2.5 -0.5 -0.3
H 1.0 1.9 1.6
H -1.5 1.3 2.5

13
transition state, 23 kcal/mol above the reactant
N 1.3 -2.7 -1.0
C 0.7 -1.7 -0.7
C 0.1 -0.5 -0.4
C -1.3 -0.4 -0.4
N -2.2 -0.7 -1.1
C 1.0 0.5 0.2
O 2.3 0.3 0.3
C 0.5 1.6 0.8
S -1.1 2.0 0.8
H -3.1 -0.8 -0.6
H 2.5 -0.6 -0.0
H 1.2 2.1 1.5
H -1.5 0.6 0.6

13
product, -10 kcal/mol relative to the reactant
N 1.4 -2.3 -1.4
C 0.7 -1.5 -0.9
C 0.1 -0.4 -0.3
C -1.4 -0.5 -0.2
N -2.0 -1.4 -0.8
C 0.9 0.5 0.3
O 2.2 0.4 0.2
C 0.5 1.7 1.0
S -0.9 2.6 0.8
H -3.0 -1.4 -0.7
H 2.5 -0.4 -0.2
H 1.3 2.1 1.6
H -1.9 0.3 0.4

Changing bonds at start, saddle and product (Å; atoms numbered as listed): S9–H13 1.34, 1.55, 2.61; C4–H13 4.09, 1.41, 1.08


SC1=C[C@H]2N[C@@]12Br → N=C1C=CC1(S)Br

11
reactant, positions in Å
S -2.0 -0.4 1.5
C -0.8 0.0 0.3
C -0.4 1.1 -0.3
C 0.8 0.3 -0.9
N 1.6 -0.2 0.3
C 0.3 -0.8 -0.1
Br 0.3 -2.7 -0.7
H -2.5 0.8 1.7
H -0.6 2.1 -0.3
H 1.3 0.4 -1.8
H 2.3 -0.8 -0.0

11
transition state, 21 kcal/mol above the reactant
S -1.6 -0.2 1.8
C -0.7 0.0 0.4
C -0.5 1.0 -0.6
C 0.7 0.5 -1.0
N 1.6 -0.8 0.9
C 0.6 -0.6 -0.0
Br -0.2 -2.4 -1.0
H -2.4 0.9 1.6
H -1.1 1.9 -0.9
H 1.5 0.8 -1.7
H 2.4 -1.2 0.4

11
product, -33 kcal/mol relative to the reactant
S -1.4 0.0 1.7
C -0.6 -0.3 0.1
C -0.4 0.8 -0.9
C 0.9 0.7 -0.8
N 1.7 -1.1 0.9
C 0.9 -0.4 0.2
Br -1.4 -1.9 -0.7
H -2.6 0.3 1.2
H -1.1 1.4 -1.4
H 1.7 1.3 -1.2
H 2.6 -0.9 0.7

Bond lengths, start to saddle to product (Å; atoms in order): C4–N5 1.51, 2.43, 2.59; C6–Br7 1.88, 2.16, 2.93; C2–Br7 3.04, 2.87, 1.95